Isomers, calculated energies in kcal/mol (gas phase, no zero-point energy; best shapes found; machine-learned potential, ±0.6 kcal/mol)

C[C@H]1[C@@H](C)CCC(=O)[C@@H]1C  0.0
C=C(C)[C@H](C)[C@@H](C)C(=C)O  31.3
C=CC(C)CC/C(O)=C\C  33.4

C#CC1=CC(=O)/C1=N/C  0.0
C#CC#CC(O)=C=NC  32.5
CN=C=C1C#CC=C1O  57.9
C=C=C=C1OC1=C=NC  64.7